Computed reactions and their energies (electronic energies, gas phase; relative to separate molecules; products apart, ions in contact; closed-shell steps only; from a machine-learned potential)

Cl.S=C=S
- S=C(S)Cl: energy change 13.4 ± 0.3 kcal/mol
C[C@@]12NS[C@@H]1N2.Clc1no[nH][nH]o1
- CC12NC1S[NH+]2c1no[nH][nH]o1.[Cl-]: energy change 21.5 ± 0.9 kcal/mol
C=C(Cl)/C(C)=N\C(=S)CC
- C=C(Cl)/C(C)=N\C(S)=C/C: energy change 8.0 ± 0.7 kcal/mol
- C=C.C=C(Cl)C(C)N=C=S: energy change 15.8 ± 0.7 kcal/mol
- CC/C(S)=N/C1(C)C=C1Cl: energy change 36.3 ± 0.7 kcal/mol
- CCC/C(Cl)=C(/C)N=C=S: energy change -15.7 ± 0.7 kcal/mol
CC(O)(S)C(F)F
- CC(=S)C(F)F.O: energy change 13.2 ± 0.5 kcal/mol
- CC(=O)C(F)F.S: energy change 12.0 ± 0.5 kcal/mol
- C=C(O)C(F)F.S: energy change 21.4 ± 0.5 kcal/mol
- C=C(S)C(F)F.O: energy change 16.2 ± 0.5 kcal/mol
- CC(O)=S.FCF: energy change 9.5 ± 0.5 kcal/mol
- OC(CS)C(F)F: energy change 1.2 ± 0.5 kcal/mol
C#CO/C=N/C.C#COCPC
- C#COC(/C=C/OCPC)N=C: energy change -42.2 ± 0.9 kcal/mol
- C#COC(N=C)C(=C)OCPC: energy change -41.2 ± 0.8 kcal/mol
C=C1SC=NNC1C
- C/C=C1\CC(N=N)S1: energy change 19.7 ± 0.6 kcal/mol
- C=CC(=C)SCN=N: energy change 26.7 ± 0.6 kcal/mol
- C=C(SC=N)C(C)=N: energy change -6.4 ± 0.6 kcal/mol
- C=C1S[C]NNC1C: energy change 30.5 ± 0.6 kcal/mol
- C=C=CC.N=NC=S: energy change 62.3 ± 0.6 kcal/mol
- C[C@@H]1N2N=CS[C@@]12C: energy change 9.5 ± 0.6 kcal/mol
- C/C=C(C)\[S+]=C/N=[N-]: energy change 16.6 ± 0.6 kcal/mol
- C=CS/C=N\N=C/C: energy change 15.9 ± 0.6 kcal/mol